Calculated reactions, lowest barriers found (electronic energies, gas phase; products apart; machine-learned potential)

From C#CC(C)(O)Br
  Br.C#CC(C)=O   Ea = 128 ± 2 kJ/mol   energy change +34 ± 2 kJ/mol
  CC(O)=C=CBr   Ea = 157 ± 2 kJ/mol   energy change -11 ± 2 kJ/mol
  Br.C#CC(=C)O   Ea = 162 ± 2 kJ/mol   energy change +73 ± 2 kJ/mol
  C#CC(O)CBr   Ea = 278 ± 2 kJ/mol   energy change +12 ± 2 kJ/mol
  CC(Br)=C=CO   Ea = 294 ± 2 kJ/mol   energy change -5 ± 2 kJ/mol
  C=C1OC1(C)Br   Ea = 295 ± 2 kJ/mol   energy change +17 ± 2 kJ/mol
From C[C@@H]1C(=N)[C@H]1F
  C=CC(=N)CF   Ea = 194 ± 2 kJ/mol   energy change -108 ± 2 kJ/mol
  C=C/C(N)=C\F   Ea = 197 ± 9 kJ/mol   energy change -90 ± 2 kJ/mol
  CC1=CC1=N.F   Ea = 280 ± 2 kJ/mol   energy change +56 ± 2 kJ/mol
  CC(C#N)CF   Ea = 298 ± 2 kJ/mol   energy change -181 ± 2 kJ/mol
From CCC1(Cl)CCCN1
  CCC1=NCCC1.Cl   Ea = 53 ± 2 kJ/mol   energy change +55 ± 2 kJ/mol
  CCC1=CCCN1.Cl   Ea = 90 ± 2 kJ/mol   energy change +87 ± 2 kJ/mol
  C/C=C1\CCCN1.Cl   Ea = 304 ± 2 kJ/mol   energy change +88 ± 2 kJ/mol
  C/C=C(\Cl)CCCN   Ea = 379 ± 2 kJ/mol   energy change +71 ± 2 kJ/mol
  CCC/N=C(\Cl)CC   Ea = 444 ± 2 kJ/mol   energy change +43 ± 2 kJ/mol
From O=C=N[C@@H]1[C@H]2C(=O)N12
  O=C=N/C=C\N=C=O   Ea = 104 ± 2 kJ/mol   energy change -208 ± 2 kJ/mol
  O=C=C/N=C/N=C=O   Ea = 107 ± 2 kJ/mol   energy change -106 ± 2 kJ/mol
  N#COC(=O)C1C=N1   Ea = 186 ± 2 kJ/mol   energy change +43 ± 2 kJ/mol
  O=C=NC1C=NC1=O   Ea = 197 ± 3 kJ/mol   energy change -99 ± 2 kJ/mol
  O=C=NN1C=CC1=O   Ea = 251 ± 9 kJ/mol   energy change +28 ± 2 kJ/mol
  O=C=N[C]C1NC1=O   Ea = 275 ± 2 kJ/mol   energy change +159 ± 2 kJ/mol
  O=C=NC1=NC1.[C-]#[O+]   Ea = 418 ± 3 kJ/mol   energy change -24 ± 2 kJ/mol
From CN(C)C(O)C(N)=O
  CNC.NC(=O)C=O   Ea = 151 ± 2 kJ/mol   energy change +91 ± 2 kJ/mol
  CN(C)C(O)C(=N)O   Ea = 211 ± 2 kJ/mol   energy change +69 ± 2 kJ/mol
  CN(C)C=O.N.[C-]#[O+]   Ea = 248 ± 2 kJ/mol   energy change +67 ± 2 kJ/mol
  CN(C)/C(O)=C(/N)O   Ea = 331 ± 3 kJ/mol   energy change +111 ± 2 kJ/mol
From OC(O)=CC1CP1O
  O=C(O)/C=C/CPO   Ea = 96 ± 2 kJ/mol   energy change -89 ± 2 kJ/mol
  O=PCCCC(=O)O   Ea = 113 ± 2 kJ/mol   energy change -121 ± 2 kJ/mol
  O=PC/C=C/C(O)O   Ea = 178 ± 3 kJ/mol   energy change +4 ± 2 kJ/mol
  O.O=C=CC1CP1O   Ea = 202 ± 2 kJ/mol   energy change +60 ± 2 kJ/mol
  O=PCCC=C(O)O   Ea = 253 ± 2 kJ/mol   energy change -10 ± 2 kJ/mol